Easiest reactions found, calculated (electronic energies, gas phase; products apart, ions in contact; closed-shell steps only)

Start: C=C1[C@@H]2O[C@@H]2C1(C)C
→ C=C1[CH-][O+]=CC1(C)C: Ea = 32.6 ± 2.0 kcal/mol, ΔE = 9.0 ± 2.0 kcal/mol  (ring opening)
→ C=C1C(C=O)C1(C)C: Ea = 41.1 ± 2.0 kcal/mol, ΔE = -14.1 ± 0.3 kcal/mol
→ C=C=COC=C(C)C: Ea = 41.8 ± 0.3 kcal/mol, ΔE = 1.5 ± 0.3 kcal/mol

Start: COC[C@@H](C)[C@@H](C)[C@H](C)F
→ C=C(C)[C@@H](C)[C@H](C)F.CO: Ea = 73.5 ± 0.7 kcal/mol, ΔE = 13.7 ± 0.7 kcal/mol  (loss of methanol)

Start: CCC1(O)CPO1
→ C=C(O)CC.O=P: Ea = 30.2 ± 0.5 kcal/mol, ΔE = 26.2 ± 0.5 kcal/mol  (retro-[2+2] cycloaddition)
→ CCC(=O)CPO: Ea = 30.6 ± 0.5 kcal/mol, ΔE = -15.4 ± 0.5 kcal/mol
→ C=P.CCC(=O)O: Ea = 48.8 ± 0.5 kcal/mol, ΔE = 12.8 ± 0.5 kcal/mol  (retro-[2+2] cycloaddition)
→ CCC12C=[PH]1O2.O: Ea = 69.7 ± 0.5 kcal/mol, ΔE = 22.0 ± 0.5 kcal/mol  (loss of water)

Start: CCC1=C(Cl)N(C)N1
→ CCC(=N)/C(Cl)=N/C: Ea = 23.6 ± 0.6 kcal/mol, ΔE = -44.4 ± 0.6 kcal/mol  (ring opening)
→ CCC1N=[N+](C)[C-]1Cl: Ea = 44.1 ± 0.6 kcal/mol, ΔE = 14.2 ± 0.6 kcal/mol  ([1,2] hydrogen shift)

Start: O=C1NC=CC1O
→ [O-]C1[NH+]=CC=C1O: Ea = 44.0 ± 0.5 kcal/mol, ΔE = 34.8 ± 0.5 kcal/mol  ([1,2] hydrogen shift)
→ N=C/C=C\C(=O)O: Ea = 47.8 ± 0.5 kcal/mol, ΔE = 1.8 ± 0.5 kcal/mol
→ O[C@@]12NC=C[C@@H]1O2: Ea = 48.4 ± 0.5 kcal/mol, ΔE = 30.0 ± 0.5 kcal/mol
→ N=C/C=C(/O)C=O: Ea = 51.4 ± 0.5 kcal/mol, ΔE = 18.6 ± 0.5 kcal/mol
→ OC1=NC=CC1O: Ea = 56.2 ± 0.5 kcal/mol, ΔE = 14.4 ± 0.5 kcal/mol  ([1,3] hydrogen shift)
→ O=C/C=C\N[C]O: Ea = 60.1 ± 0.5 kcal/mol, ΔE = 42.9 ± 0.5 kcal/mol
→ O=C1[NH+]=CCC1[O-]: Ea = 65.4 ± 0.5 kcal/mol, ΔE = 52.5 ± 0.5 kcal/mol  ([1,3] hydrogen shift)
→ O.O=C1C=CC=N1: Ea = 72.3 ± 0.5 kcal/mol, ΔE = 20.5 ± 0.5 kcal/mol  (loss of water)
→ O=C1N=CCC1O: Ea = 81.1 ± 0.5 kcal/mol, ΔE = 4.0 ± 0.5 kcal/mol

Start: CON1CN(C)N1Cl
→ CO[N-]C/[N+](C)=N/Cl: Ea = 19.1 ± 2.1 kcal/mol, ΔE = 8.0 ± 2.1 kcal/mol  (ring opening)
→ C=NC[N+]#N.C[O-].Cl: Ea = 58.8 ± 0.6 kcal/mol, ΔE = -34.3 ± 0.6 kcal/mol

Start: C=NC(C)(C)C(O)(F)COC
→ C=NC(C)(C)C(=O)COC.F: Ea = 47.8 ± 0.8 kcal/mol, ΔE = 13.8 ± 0.8 kcal/mol  (loss of hydrogen fluoride)
→ C=NC(C)(C)/C(O)=C\OC.F: Ea = 60.5 ± 0.8 kcal/mol, ΔE = 22.1 ± 0.8 kcal/mol  (loss of hydrogen fluoride)
→ C=C(C)C(O)(F)COC.C=N: Ea = 73.6 ± 0.8 kcal/mol, ΔE = 23.4 ± 0.8 kcal/mol
→ C#N.COCC(O)(F)C(C)C: Ea = 74.0 ± 2.1 kcal/mol, ΔE = 2.4 ± 0.8 kcal/mol  (loss of hydrogen cyanide)
→ C=NC(C)(C)/C(F)=C/OC.O: Ea = 86.5 ± 0.8 kcal/mol, ΔE = 26.3 ± 0.8 kcal/mol  (loss of water)
→ [CH]NC(C)(C)C(O)(F)COC: Ea = 86.7 ± 0.8 kcal/mol, ΔE = 37.3 ± 0.8 kcal/mol  ([1,2] hydrogen shift)
→ C=NC(C)C.COCC(=O)F: Ea = 92.0 ± 0.8 kcal/mol, ΔE = 9.4 ± 0.8 kcal/mol

Start: C=NC(=C=O)CN
→ NCC1=NCC1=O: Ea = 27.8 ± 0.5 kcal/mol, ΔE = -5.6 ± 0.5 kcal/mol  (ring closure (ring of 4))
→ C=N.C=NC#CO: Ea = 54.6 ± 0.5 kcal/mol, ΔE = 55.6 ± 0.5 kcal/mol
→ O=C=C1CNCN1: Ea = 58.7 ± 0.5 kcal/mol, ΔE = -2.3 ± 0.5 kcal/mol
→ C[N-]C(=C=O)C=[NH2+]: Ea = 60.6 ± 0.5 kcal/mol, ΔE = 22.3 ± 2.1 kcal/mol  ([1,4] hydrogen shift)
→ C=NC1CNC1=O: Ea = 62.7 ± 0.6 kcal/mol, ΔE = -15.8 ± 0.5 kcal/mol
→ C#N.NCC#CO: Ea = 62.7 ± 0.5 kcal/mol, ΔE = 31.4 ± 0.5 kcal/mol  (loss of hydrogen cyanide)

Start: CCC(CN)C(=N)O
→ CCC(CN)C(N)=O: Ea = 35.0 ± 0.6 kcal/mol, ΔE = -13.7 ± 0.6 kcal/mol  ([1,3] hydrogen shift)
→ CCC(C#N)CN.O: Ea = 62.7 ± 0.6 kcal/mol, ΔE = 7.2 ± 0.6 kcal/mol  (loss of water)
→ CCC1CNC1=N.O: Ea = 67.8 ± 0.6 kcal/mol, ΔE = 22.7 ± 0.6 kcal/mol  (loss of water)
→ CC/C(CN)=C(\N)O: Ea = 74.7 ± 0.6 kcal/mol, ΔE = 6.9 ± 0.6 kcal/mol  ([1,3] hydrogen shift)
→ CCC(=C=N)CN.O: Ea = 83.1 ± 0.6 kcal/mol, ΔE = 34.7 ± 0.6 kcal/mol  (loss of water)
→ CCCCN.N=C=O: Ea = 83.6 ± 0.6 kcal/mol, ΔE = 5.7 ± 0.6 kcal/mol  (loss of isocyanic acid)
→ C=N.CCCC(=N)O: Ea = 105.3 ± 0.6 kcal/mol, ΔE = 21.7 ± 0.6 kcal/mol

Start: C[C@@H](F)[C@@H](N)CCN
→ C/C=C(\N)CCN.F: Ea = 62.8 ± 0.6 kcal/mol, ΔE = 8.4 ± 0.6 kcal/mol  (loss of hydrogen fluoride)
→ CC(F)/C=C/CN.N: Ea = 73.6 ± 0.6 kcal/mol, ΔE = 15.5 ± 0.6 kcal/mol  (loss of ammonia)
→ C=C[C@H](N)[C@@H](C)F.N: Ea = 73.8 ± 0.6 kcal/mol, ΔE = 13.8 ± 0.6 kcal/mol  (loss of ammonia)
→ C/C(F)=C/CCN.N: Ea = 75.5 ± 0.6 kcal/mol, ΔE = 13.6 ± 0.6 kcal/mol  (loss of ammonia)
→ CC(F)/C=C\CN.N: Ea = 78.6 ± 0.6 kcal/mol, ΔE = 17.2 ± 0.6 kcal/mol  (loss of ammonia)

Start: CNOC(C)(CC(C)C)OC
→ CNO/C(C)=C/C(C)C.CO: Ea = 61.9 ± 0.8 kcal/mol, ΔE = 21.3 ± 0.8 kcal/mol  (loss of methanol)
→ C=C(CC(C)C)OC.CNO: Ea = 62.7 ± 0.8 kcal/mol, ΔE = 17.1 ± 0.8 kcal/mol

Start: C[C@@H]1C=C1[C@H](N)Cl
→ CC1C=C1C=N.Cl: Ea = 23.8 ± 0.5 kcal/mol, ΔE = 15.1 ± 0.5 kcal/mol  (loss of hydrogen chloride)
→ C[C@H]1/C(=C\N)[C@@H]1Cl: Ea = 28.9 ± 0.5 kcal/mol, ΔE = -13.5 ± 0.5 kcal/mol  ([1,3] shift of a group)
→ C[C@@H]1[C@H]2[C@H](N)[C@@]21Cl: Ea = 35.4 ± 0.5 kcal/mol, ΔE = 2.2 ± 0.5 kcal/mol
→ C[C@@H]1C[C@]12N[C@@H]2Cl: Ea = 82.5 ± 0.5 kcal/mol, ΔE = -2.1 ± 0.5 kcal/mol